Calculated reactions, lowest barriers found (gas phase, no zero-point energy; reactants and products apart; closed-shell steps only; from a machine-learned potential)

C=C(CC)C(C)CCS
1. CC[C@@]1(C)SCC[C@@H]1C; activation energy 46 ± 1 kcal/mol; ΔE -20 ± 1 kcal/mol
2. CC[C@@]1(C)SCC[C@H]1C; activation energy 48 ± 1 kcal/mol; ΔE -19 ± 1 kcal/mol
3. CC[C@@H]1CSCC[C@H]1C; activation energy 63 ± 2 kcal/mol; ΔE -19 ± 1 kcal/mol
4. C=CC(C)C(=C)CC.S; activation energy 74 ± 1 kcal/mol; ΔE +21 ± 1 kcal/mol  (loss of hydrogen sulfide)
5. C=C(CC)C(C)C.C=S; activation energy 83 ± 1 kcal/mol; ΔE +27 ± 1 kcal/mol
CCC(C)C#CCCl
1. C=C=C=C(C)CC.Cl; activation energy 58 ± 1 kcal/mol; ΔE +21 ± 1 kcal/mol  (loss of hydrogen chloride)
2. C=C.CC=C=CCCl; activation energy 59 ± 1 kcal/mol; ΔE +26 ± 1 kcal/mol  (loss of ethylene)
3. C#CCCl.C/C=C\C; activation energy 105 ± 1 kcal/mol; ΔE +28 ± 1 kcal/mol
CCC(C)(N)N=C=C=O
1. CC1(N)CCC(C=O)=N1; activation energy 58 ± 1 kcal/mol; ΔE -46 ± 1 kcal/mol
2. CCC1(C)N=C=C(O)N1; activation energy 61 ± 1 kcal/mol; ΔE 0 ± 1 kcal/mol
3. C.CCC(=N)N=C=C=O; activation energy 106 ± 1 kcal/mol; ΔE +17 ± 1 kcal/mol  (loss of methane)
C=CCC(CC)OCF
1. C=CC/C=C/C.OCF; activation energy 67 ± 1 kcal/mol; ΔE +20 ± 1 kcal/mol
2. CCC(OCF)C1CC1; activation energy 76 ± 2 kcal/mol; ΔE +6 ± 1 kcal/mol
3. C=CCC(=O)CC.CF; activation energy 90 ± 1 kcal/mol; ΔE +8 ± 1 kcal/mol  (loss of fluoromethane)
4. C[C@@H]1[C@H](C)C[C@@H]1OCF; activation energy 97 ± 1 kcal/mol; ΔE +1 ± 1 kcal/mol
5. CC[C@@H]1CCC[C@H](F)O1; activation energy 105 ± 1 kcal/mol; ΔE -24 ± 1 kcal/mol
6. C=CCC(O)CCCF; activation energy 120 ± 1 kcal/mol; ΔE -1 ± 1 kcal/mol
CC[C@@](C)(F)C(C)(C)[C@H](Cl)Br
1. C=C(CC)C(C)(C)C(Cl)Br.F; activation energy 60 ± 1 kcal/mol; ΔE +13 ± 1 kcal/mol  (loss of hydrogen fluoride)
CC=C=C=C=NC1=CCN1C
1. C=C/C(N=C=C=C=CC)=N/C; activation energy 30 ± 1 kcal/mol; ΔE -19 ± 1 kcal/mol  (ring opening)
2. C/C=C1\C#C[N-]C2=CC[N+]21C; activation energy 49 ± 1 kcal/mol; ΔE +33 ± 1 kcal/mol  (ring closure (ring of 6))
C[C@@]1([Si@](C)(N)CF)CNO1
1. C=N.CC(=O)[Si](C)(N)CF; activation energy 35 ± 2 kcal/mol; ΔE -29 ± 1 kcal/mol  (retro-[2+2] cycloaddition)
2. C[C@@]1(N)CNO[Si@@]1(C)CF; activation energy 45 ± 1 kcal/mol; ΔE -23 ± 1 kcal/mol
CO[SiH2]OC(C)(C)Cl
1. CC(C)=O.CO[SiH2]Cl; activation energy 29 ± 1 kcal/mol; ΔE +7 ± 1 kcal/mol  (loss of acetone)
2. CO[SiH2]OC(C)CCl; activation energy 67 ± 1 kcal/mol; ΔE +5 ± 1 kcal/mol
3. C=C(C)Cl.CO[SiH2]O; activation energy 71 ± 1 kcal/mol; ΔE +18 ± 1 kcal/mol
CCC(O)(Br)CC
1. Br.CCC(=O)CC; activation energy 26 ± 1 kcal/mol; ΔE +10 ± 1 kcal/mol  (loss of hydrogen bromide)
2. CCC(C)(O)CBr; activation energy 63 ± 1 kcal/mol; ΔE +2 ± 1 kcal/mol
3. C/C=C(\Br)CC.O; activation energy 77 ± 1 kcal/mol; ΔE +17 ± 1 kcal/mol  (loss of water)
4. C/C=C(/Br)CC.O; activation energy 78 ± 1 kcal/mol; ΔE +18 ± 1 kcal/mol  (loss of water)
5. CC.CCC(=O)Br; activation energy 88 ± 1 kcal/mol; ΔE +8 ± 1 kcal/mol  (loss of ethane)
CN(N=S)C(O)(Cl)C#N
1. CN(N=S)C(=O)C#N.Cl; activation energy 31 ± 2 kcal/mol; ΔE +4 ± 1 kcal/mol  (loss of hydrogen chloride)
2. C/N=N\SN=C=C(O)Cl; activation energy 54 ± 1 kcal/mol; ΔE +36 ± 1 kcal/mol  ([3,3] sigmatropic shift)
3. CNN=S.N#CC(=O)Cl; activation energy 55 ± 2 kcal/mol; ΔE +10 ± 1 kcal/mol
4. C#N.CN(N=S)C(=O)Cl; activation energy 58 ± 1 kcal/mol; ΔE +1 ± 1 kcal/mol  (loss of hydrogen cyanide)
C=Nc1ccsn1.COC(C)(N)O
1. COC(C)(O)NCNc1ccsn1; activation energy 32 ± 1 kcal/mol; ΔE -18 ± 1 kcal/mol  (addition)
2. C=NC1=NS[C@@H](N[C@@](C)(O)OC)C1; activation energy 64 ± 1 kcal/mol; ΔE +3 ± 1 kcal/mol  (addition)
3. C=NC1=NSC[C@@H]1O[C@](C)(N)OC; activation energy 70 ± 1 kcal/mol; ΔE +8 ± 1 kcal/mol  (addition)
4. C=NC1=NSC[C@@H]1N[C@](C)(O)OC; activation energy 72 ± 1 kcal/mol; ΔE +5 ± 1 kcal/mol  (addition)
C/C=N/NC=N.C=NOCCN
1. C/C=N/N=C\NCNOCCN; activation energy 37 ± 1 kcal/mol; ΔE -14 ± 1 kcal/mol  (addition)